Isomers by computed energy, eV (gas phase, no zero-point energy; best shapes found; machine-learned potential, ±0.02 eV)

| isomer | energy |
|---|---|
| CCCC(=S)N(C)C | 0.00 |
| CCS/C(CC)=N\C | 0.21 |
| C=C(SCC)N(C)C | 0.73 |
| C=C([S-])[N+](C)(C)CC | 1.55 |

| isomer | energy |
|---|---|
| CN/N=C\C#N | 0.00 |
| C/N=N/C=C=N | 1.11 |
| CN=C=CN=N | 1.26 |
| CNN[C]C#N | 1.57 |